Ring opening, calculated (gas phase, electronic energies; from a machine-learned potential)

(barrier, reaction energy; kJ/mol)
CC(=S)C1C=NC1 → C=N/C=C\C(C)=S: 127 ± 2, -36 ± 2
O=C[C@]12N[C@H]1CO2 → [O-]/C=C1/[NH+]=CCO1: 119 ± 9, -29 ± 2
CCSP1CO1 → C=[P+]([O-])SCC: 159 ± 9, -40 ± 2
C=C(N)S[C@]1(C)C=N[C@]1(C)O → C=C(N)S/C(C)=C\N=C(/C)O: 116 ± 3, -60 ± 3